Calculated reactions, lowest barriers found (electronic energies, gas phase; reactants and products apart; closed-shell steps only; machine-learned potential, ±0.6 kcal/mol)

CC(C=N)ON.C[C@@]12O[C@@H]1[C@H]2O

| product | barrier (kcal/mol) | reaction energy (kcal/mol) | kind |
|---|---|---|---|
| C[C@@H](/C=N\[C@@H]1[C@@H](O)[C@]1(C)O)ON | 37 | -55 |  |

* * *

C[C@@]1(Cl)SC[C@]1(O)S

| product | barrier (kcal/mol) | reaction energy (kcal/mol) | kind |
|---|---|---|---|
| CC1(Cl)SCC1=S.O | 42 | 10 | loss of water |
| C=C1SCC1(O)S.Cl | 44 | 17 | loss of hydrogen chloride |
| CC1(Cl)SCC1=O.S | 47 | 7 | loss of hydrogen sulfide |
| CSC(C)(Cl)C(O)=S | 68 | -9 |  |
| CC1(Cl)SC=C1S.O | 76 | 14 | loss of water |

* * *

C=CCC(=C=NO)CC

| product | barrier (kcal/mol) | reaction energy (kcal/mol) | kind |
|---|---|---|---|
| C=CCN(O)C#CCC | 48 | 21 | [3,3] sigmatropic shift |
| C/C=C1\CC(C)\C1=N/O | 57 | -16 |  |